Calculated start, saddle point and product (electronic energies, gas phase; ±2 kJ/mol)

C=C1CPCC1F → C=C1C=CPC1.F (loss of hydrogen fluoride)

Start (Å)
C 1.08 -1.19 -1.36
C 0.36 -0.30 -0.68
C 0.68 1.16 -0.51
P 0.08 1.65 1.20
C -0.63 -0.05 1.51
C -0.83 -0.69 0.15
F -1.98 -0.14 -0.43
H 1.98 -0.90 -1.89
H 0.79 -2.23 -1.40
H 1.75 1.34 -0.61
H 0.16 1.76 -1.25
H -1.14 2.23 0.77
H 0.10 -0.63 2.07
H -1.55 -0.01 2.08
H -0.98 -1.77 0.19

Saddle point (Å), 236 kJ/mol above the start
C 1.17 -1.08 -1.49
C 0.47 -0.32 -0.63
C 0.59 1.17 -0.45
P 0.43 1.43 1.40
C -0.63 -0.07 1.50
C -0.39 -0.91 0.38
F -2.16 -0.41 -0.35
H 1.90 -0.65 -2.15
H 1.01 -2.15 -1.53
H 1.52 1.56 -0.85
H -0.25 1.65 -0.96
H -0.58 2.41 1.37
H -0.88 -0.53 2.44
H -1.69 0.08 0.80
H -0.62 -1.96 0.36

Product (Å), 17 kJ/mol from the start
C 1.11 -1.12 -1.57
C 0.61 -0.42 -0.55
C 0.74 1.08 -0.37
P 0.42 1.42 1.44
C -0.37 -0.21 1.61
C -0.13 -1.02 0.56
F -2.77 0.58 -0.21
H 1.67 -0.64 -2.36
H 0.97 -2.19 -1.64
H 1.72 1.43 -0.67
H -0.01 1.59 -0.97
H -0.75 2.20 1.32
H -0.86 -0.54 2.51
H -2.08 0.14 0.22
H -0.41 -2.07 0.53

Changing bonds at start, saddle and product (Å; atoms numbered as listed): C5–H14 1.09, 1.27, 2.23; C6–F7 1.40, 1.98, 3.18; F7–H14 2.55, 1.34, 0.93